Computed barriers and reaction energies (gas phase, electronic energies; reactants and products apart; closed-shell steps only)

reactant: CS[C:3]1=C[NH:4]C1.FCC(F)[N:2]=[CH2:1]
product: CS[C@:3]1([CH2:1][NH:2][C@H](F)CF)C=[N:4]C1
bonds: broken N4-H5; formed C1-C3, N2-H5
reaction energy: -28.5 ± 0.8 kcal/mol
barrier: 24.5 ± 0.8 kcal/mol

reactant: CS[C:3]1=C[NH:4]C1.FCC(F)[N:2]=[CH2:1]
product: CS[C@@:3]1([CH2:1][NH:2][C@H](F)CF)C=[N:4]C1
bonds: broken N4-H5; formed C1-C3, N2-H5
reaction energy: -30.4 ± 0.8 kcal/mol
barrier: 24.6 ± 0.9 kcal/mol

reactant: CS[C:3]1=[CH:4]NC1.FC[CH:2](F)N=[CH2:1]
product: CS[C@H:3]1CN[C@@H:4]1[CH2:1]/N=[C:2](\F)CF
bonds: broken C2-H5; formed C1-C4, H5-C3
reaction energy: -33.3 ± 0.8 kcal/mol
barrier: 31.1 ± 0.8 kcal/mol

reactant: C=NC(F)[CH2:1]F.CS[C:2]1=[CH:3]NC1
product: C=N[C@H](F)[C@H:1](F)[C:2]1(SC)CN[CH2:3]1
bonds: broken C1-H4; formed C1-C2, H4-C3
reaction energy: -24.2 ± 0.8 kcal/mol
barrier: 88.3 ± 0.9 kcal/mol


reactant: CC[C@:2](C(C)=[CH2:1])([C@H](C)F)[NH:3][CH3:4]
product: CC[C:2](=C(C)[CH3:1])C(C)F.[NH:3]=[CH2:4]
bonds: broken C2-N3, C4-H5; formed C1-H5
reaction energy: 14.6 ± 0.8 kcal/mol
barrier: 58.4 ± 0.8 kcal/mol

reactant: CC[C@:2](NC)(C(C)=[CH2:1])[C@@H:3](F)[CH3:4]
product: CC[C:2](NC)=C(C)[CH3:1].F[CH:3]=[CH2:4]
bonds: broken C2-C3, C4-H5; formed C1-H5
reaction energy: 23.6 ± 0.8 kcal/mol
barrier: 66.4 ± 0.8 kcal/mol

reactant: CC[C@@](NC)([C@@H](F)[CH3:3])[C:2](C)=[CH2:1]
product: CC[C@@]1(NC)[C@@H](F)[CH2:3][CH2:1][C@@H:2]1C
bonds: broken C3-H4; formed C1-C3, C2-H4
reaction energy: -14.7 ± 0.8 kcal/mol
barrier: 104.1 ± 0.8 kcal/mol

reactant: C=C(C)[C@:1](CC)([NH:2]C)[C@H:3](C)F
product: C=C(C)/[C:1](CC)=[N:2]/C.C[CH2:3]F
bonds: broken C1-C3, N2-H4; formed C3-H4
reaction energy: 13.5 ± 0.8 kcal/mol
barrier: 108.8 ± 0.8 kcal/mol


reactant: CO/[CH:2]=C(\S)C=[CH2:1]
product: CO[CH:2]1C(S)=C[CH2:1]1
bonds: formed C1-C2
reaction energy: 10.4 ± 0.5 kcal/mol
barrier: 37.8 ± 0.5 kcal/mol

reactant: CO/C=C(/C=[CH2:1])[SH:2]
product: C/[O+]=C/C(=C/[CH3:1])[S-:2]
bonds: broken S2-H3; formed C1-H3
reaction energy: 25.6 ± 2.1 kcal/mol
barrier: 42.8 ± 0.5 kcal/mol

reactant: C=C/C(=C/[O:2][CH3:3])[SH:1]
product: C=C/C(=C/[OH:2])[S:1][CH3:3]
bonds: broken S1-H4, O2-C3; formed S1-C3, O2-H4
reaction energy: -13.6 ± 0.5 kcal/mol
barrier: 52.0 ± 2.1 kcal/mol

reactant: C=C/[C:1](S)=C/[O:2][CH3:3]
product: C=C[C:1](S)(C=[O:2])[CH3:3]
bonds: broken O2-C3; formed C1-C3
reaction energy: -14.5 ± 0.5 kcal/mol
barrier: 75.2 ± 2.1 kcal/mol


reactant: CSC1=C=[CH:1][O:2][CH2:3][CH:4]1C
product: CS/C(C#[CH:1])=[CH:4]/C.[O:2]=[CH2:3]
bonds: broken C1-O2, C3-C4
reaction energy: 11.6 ± 0.7 kcal/mol
barrier: 39.4 ± 0.7 kcal/mol

reactant: CS[C:1]1=C=C[O:2][CH2:3][CH:4]1C
product: CS[C:1]#CC=[O:2].C[CH:4]=[CH2:3]
bonds: broken C1-C4, O2-C3
reaction energy: 9.3 ± 0.7 kcal/mol
barrier: 42.8 ± 0.6 kcal/mol

reactant: CC1COC=[C:3]=C1[S:2][CH3:1]
product: CC1COC=[C:3]([CH3:1])C1=[S:2]
bonds: broken C1-S2; formed C1-C3
reaction energy: -48.7 ± 0.6 kcal/mol
barrier: 51.2 ± 0.6 kcal/mol

reactant: CS[C:1]1=C=[CH:2]OC[CH:3]1[CH3:4]
product: CS[C:1]#C[CH2:2]OC[CH:3]=[CH2:4]
bonds: broken C1-C3, C4-H5; formed C2-H5
reaction energy: 7.1 ± 0.6 kcal/mol
barrier: 57.8 ± 0.7 kcal/mol

reactant: CS[C:1]1=C=[CH:2][O:3][CH2:4]C1C
product: CS[C@H:1](C#[CH:2])[C@@H](C)[CH:4]=[O:3]
bonds: broken C2-O3, C4-H5; formed C1-H5
reaction energy: -13.6 ± 0.6 kcal/mol
barrier: 60.0 ± 0.6 kcal/mol

reactant: CS[C:1]1=[C:2]=COC[CH:3]1C
product: CS[C@@H:1]1[C:2]2=COC[C@@:3]12C
bonds: broken C3-H4; formed C1-H4, C2-C3
reaction energy: 13.7 ± 0.6 kcal/mol
barrier: 68.4 ± 0.7 kcal/mol